Isomers, calculated energies in kJ/mol (gas phase, no zero-point energy; best shapes found)

isomer,energy
CC(C)C1(Cl)OC(F)=CC1=O,0
CC(C)C1(Cl)O/C1=C/C(=O)F,84 ± 3
C[C@@H]1C[C@@]2(O)C=C(F)O[C@@]12Cl,85 ± 3

---

isomer,energy
COC(=O)N(C)CC(C)=O,0
COC(=O)N(C)/C=C(/C)O,38 ± 3
COC1(O)OC(C)=CN1C,100 ± 3
CO[C@@]1(O)[C@H](C(C)=O)N1C,174 ± 3
C=[N+]([CH-]C(C)O)C(=O)OC,236 ± 3

---

isomer,energy
CCCC1(O)CSN=C1C,0
CCCC1=C(C)N=S(O)C1,114 ± 3
CCCC1(/C(C)=N/O)CS1,145 ± 3
CCCC1=C(C)N(O)SC1,174 ± 3
CCC[C@@H]1CSN2O[C@@]12C,175 ± 3
CCC/C(CS)=C(\C)N=O,209 ± 3
CCCC1=C(C)N([O-])[SH+]C1,411 ± 3

---

isomer,energy
C/C(CCC=O)=N\S,0
CC1(N(S)C=O)CC1,26 ± 2
C=C(C)CO/C=N/S,66 ± 2

---

isomer,energy
N=CC(O)=S,0
N=C(S)C=O,13 ± 2
N=C(O)C=S,14 ± 2
N=C1SC1O,79 ± 2
OC1NC1=S,130 ± 2
OC1N=C1S,136 ± 2

---

isomer,energy
C[C@H]([C@@H](C)Cl)[Si@@H](O)Br,0
C[C@@H](Cl)[C@@](C)(Br)[SiH2]O,149 ± 2
CC(C)C(Cl)(Br)[SiH2]O,167 ± 2
C[C@H]([SiH2]O)[C@@](C)(Cl)Br,168 ± 2